Isomers, calculated energies in kcal/mol (gas phase, no zero-point energy; best shapes found; from a machine-learned potential, ±0.6 kcal/mol)

NC1CCC([SiH3])=C1O < CC(N)C(O)=C=C[SiH3] < C#C[C@@](O)([SiH3])[C@@H](C)N < C=C1O[C@]1([SiH3])[C@@H](C)N < C[C@@H](N)[C@]1([SiH3])C=C1O
0.0, 34.0, 42.2, 42.5, 57.9